Calculated reactions, lowest barriers found (electronic energies, gas phase; products apart; closed-shell steps only; from a machine-learned potential)

From ON1C=COCC1

| product | reaction energy (kcal/mol) | barrier (kcal/mol) |
|---|---|---|
| OC1C=NCCO1 | -36.9 ± 0.5 | 43.0 ± 2.1 |
| C=C.O=C/C=N/O | 12.8 ± 0.5 | 50.1 ± 0.5 |
| [O-][N+]1=CCOCC1 | 0.4 ± 0.5 | 75.6 ± 0.5 |
| OCN1C=COC1 | -24.4 ± 0.5 | 87.9 ± 0.6 |
| CCO/C=C\N=O | 13.5 ± 0.5 | 106.8 ± 0.5 |

* * *

From CC#CPC#CCC

| product | reaction energy (kcal/mol) | barrier (kcal/mol) |
|---|---|---|
| C=C=C1P/C1=C\CC | 7.8 ± 0.6 | 48.8 ± 0.6 |
| CCC#CP1C=C1C | 0.1 ± 0.6 | 51.0 ± 2.1 |
| CC#CP1C=C1CC | -0.3 ± 0.6 | 51.0 ± 2.1 |
| C#CC.CC=C=C=P | 33.3 ± 0.6 | 61.5 ± 0.6 |

* * *

From CC/C(C)=N/C1(C)C=C(C)N1

| product | reaction energy (kcal/mol) | barrier (kcal/mol) |
|---|---|---|
| CC/C(C)=N/C(C)=C/C(C)=N | -19.1 ± 0.8 | 26.2 ± 0.8 |